Lowest calculated barriers found (electronic energies, gas phase; reactants and products apart)

BC.ClCc1ccccc1
  CBC1CC=CC=C1CCl   energy change -0.03 ± 0.03 eV; barrier 0.66 ± 0.03 eV  (addition)
  CBC1(CCl)C=CC=CC1   energy change 0.03 ± 0.03 eV; barrier 0.69 ± 0.03 eV  (addition)
  CBC1C=CC(CCl)=CC1   energy change 0.06 ± 0.03 eV; barrier 0.72 ± 0.03 eV  (addition)
  CBCl.Cc1ccccc1   energy change -1.76 ± 0.03 eV; barrier 1.48 ± 0.03 eV
  CBC1C=CCC=C1CCl   energy change -0.10 ± 0.03 eV; barrier 1.67 ± 0.03 eV  (addition)
  CBC1C=CCC(CCl)=C1   energy change -0.06 ± 0.03 eV; barrier 1.71 ± 0.03 eV  (addition)
  CB[C@@H]1C=C[C@@H](CCl)C=C1   energy change 0.06 ± 0.03 eV; barrier 1.72 ± 0.03 eV  (addition)
  CBC1(CCl)C=CCC=C1   energy change 0.01 ± 0.03 eV; barrier 1.74 ± 0.03 eV  (addition)
  B[C@H]1C=C(CCl)C=C[C@H]1C   energy change 0.43 ± 0.03 eV; barrier 1.88 ± 0.03 eV
  BCC1C=CCC(CCl)=C1   energy change 0.52 ± 0.03 eV; barrier 2.46 ± 0.03 eV  (addition)
  BCC1(CCl)C=CCC=C1   energy change 0.55 ± 0.03 eV; barrier 2.52 ± 0.03 eV  (addition)
  BC[C@@H]1C=C[C@@H](CCl)C=C1   energy change 0.60 ± 0.03 eV; barrier 2.56 ± 0.03 eV  (addition)

BC.CCCCl
  CBCCCCl.[H][H]   energy change 0.13 ± 0.02 eV; barrier 1.12 ± 0.02 eV
  BC(Cl)CC.C   energy change 0.03 ± 0.02 eV; barrier 1.38 ± 0.02 eV
  BCCCCl.C   energy change -0.02 ± 0.02 eV; barrier 1.44 ± 0.02 eV
  CBCl.CCC   energy change -1.69 ± 0.02 eV; barrier 1.99 ± 0.02 eV

BC.C#CCCCl
  CB/C=C/CCCl   energy change -2.21 ± 0.02 eV; barrier -0.09 ± 0.02 eV  (addition)
  C=C(BC)CCCl   energy change -2.14 ± 0.02 eV; barrier -0.05 ± 0.02 eV  (addition)
  CBC#CCCCl.[H][H]   energy change -0.47 ± 0.02 eV; barrier 0.68 ± 0.02 eV
  B/C=C(\C)CCCl   energy change -1.79 ± 0.02 eV; barrier 0.71 ± 0.02 eV
  BC#CCCCl.C   energy change -0.64 ± 0.02 eV; barrier 0.96 ± 0.02 eV
  B/C=C(/C)CCCl   energy change -1.80 ± 0.02 eV; barrier 1.80 ± 0.02 eV

BC.ClCOc1ccccc1
  CB[C@@H]1C=C[C@@H](OCCl)C=C1   energy change 0.12 ± 0.03 eV; barrier 1.56 ± 0.04 eV  (addition)
  CBC1C=CCC=C1OCCl   energy change -0.10 ± 0.03 eV; barrier 1.69 ± 0.04 eV  (addition)
  CBC1C=CCC(OCCl)=C1   energy change -0.01 ± 0.03 eV; barrier 1.80 ± 0.04 eV  (addition)
  C[BH-]1[O+](CCl)C12C=CCC=C2   energy change 0.21 ± 0.03 eV; barrier 1.88 ± 0.03 eV
  CBC1(OCCl)C=CCC=C1   energy change 0.19 ± 0.03 eV; barrier 1.95 ± 0.04 eV  (addition)

BC.FCCl
  CBCl.CF   energy change -1.69 ± 0.02 eV; barrier 2.05 ± 0.02 eV
  CBF.CCl   energy change -2.50 ± 0.02 eV; barrier 2.08 ± 0.02 eV

BC.OCCCl
  CBC(O)CCl.[H][H]   energy change 0.15 ± 0.02 eV; barrier 1.05 ± 0.02 eV
  CBC(Cl)CO.[H][H]   energy change 0.09 ± 0.02 eV; barrier 1.28 ± 0.02 eV
  CBCl.CCO   energy change -1.67 ± 0.02 eV; barrier 1.95 ± 0.02 eV

BC.O=[N+]([O-])CCl
  CBO[NH+]([O-])CCl   energy change -1.63 ± 0.02 eV; barrier 0.67 ± 0.02 eV  (addition)
  ClCN1OC[BH2-][OH+]1   energy change -0.41 ± 0.02 eV; barrier 1.98 ± 0.09 eV
  ON(CCl)[O+]1[BH2-]C1   energy change 0.19 ± 0.02 eV; barrier 2.07 ± 0.09 eV
  CBCl.C[N+](=O)[O-]   energy change -2.00 ± 0.02 eV; barrier 2.33 ± 0.02 eV
  CB[N+](=O)[O-].CCl   energy change -1.28 ± 0.02 eV; barrier 2.92 ± 0.09 eV

BC.CCCl
  CBCCCl.[H][H]   energy change 0.11 ± 0.02 eV; barrier 0.99 ± 0.02 eV
  CBC(C)Cl.[H][H]   energy change 0.04 ± 0.02 eV; barrier 1.01 ± 0.02 eV
  BCCCl.C   energy change -0.03 ± 0.02 eV; barrier 1.35 ± 0.02 eV
  CBCC.Cl   energy change -0.63 ± 0.02 eV; barrier 1.69 ± 0.02 eV
  CBCl.CC   energy change -1.69 ± 0.02 eV; barrier 2.00 ± 0.02 eV

BC.COCCCl
  CBCOCCCl.[H][H]   energy change 0.07 ± 0.02 eV; barrier 1.08 ± 0.02 eV
  BCOCCCl.C   energy change -0.02 ± 0.02 eV; barrier 1.40 ± 0.02 eV
  BC(CCl)OC.C   energy change 0.07 ± 0.02 eV; barrier 1.42 ± 0.02 eV
  CBCl.CCOC   energy change -1.75 ± 0.02 eV; barrier 2.02 ± 0.02 eV
  C[BH2-]C/C=[O+]/C.Cl   energy change 0.30 ± 0.02 eV; barrier 2.80 ± 0.02 eV

BC.OCCCCl
  CBC(Cl)CCO.[H][H]   energy change 0.07 ± 0.02 eV; barrier 1.07 ± 0.02 eV
  CBCl.CCCO   energy change -1.66 ± 0.02 eV; barrier 2.05 ± 0.02 eV

BC.COc1ccc(CCl)cc1
  C[BH-]1[O+](C)C12C=CC(CCl)C=C2   energy change 0.15 ± 0.04 eV; barrier 1.93 ± 0.04 eV
  BCC1C=C(CCl)CC=C1OC   energy change 0.39 ± 0.04 eV; barrier 2.52 ± 0.04 eV  (addition)

BC.[SiH3]CCl
  BC([SiH3])Cl.C   energy change -0.23 ± 0.02 eV; barrier 1.32 ± 0.02 eV
  CBCl.C[SiH3]   energy change -1.91 ± 0.02 eV; barrier 2.01 ± 0.02 eV
  CB[SiH3].CCl   energy change 0.07 ± 0.02 eV; barrier 2.88 ± 0.02 eV